[1,5] hydrogen shift, calculated barrier (gas phase, no zero-point energy; closed-shell steps only)

(barrier; kJ/mol)
C#C/C(=C/C)N=O | C#C/C(C=C)=N/O | 106 ± 2
C/C(=C/C=O)CCN | CC(/C=C\O)=C/CN | 133 ± 2
C/C=C(\C=N)CC(C)Br | C=C/C(=C\N)CC(C)Br | 133 ± 3
OC#CC1=NOCC1 | O=C=C=C1CCON1 | 176 ± 2
CC(C)=CC#CO | C=C(C)C=C=CO | 188 ± 1
C1=C2CCCC2=NCC1 | C1=CC2=C(CCC2)NC1 | 208 ± 3
C/N=C(\C)c1cn[nH]c1C | C/N=C(\C)C1=CN=NC1C | 240 ± 3
C/C=C1\C=NB[SiH2]1 | CCC1=CN=B[SiH2]1 | 279 ± 2
COC1CNC(C)=C1C#N | C=C1NCC(OC)C1=C=N | 280 ± 3
CC=C=C=C(CC)CC | C=CC#CC(CC)CC | 281 ± 2
CCC1=CC(CC)CC1=S | CCC1=CC(CC)=C(S)C1 | 294 ± 3
C[C@@H]1O[C@H](O)C=CC1=N | CC1OC(O)=CC=C1N | 303 ± 3
C=C(S)C1=C(C)[C@@H](S)[C@H]1[SiH2]C | C[SiH2]C1C(S)=C(C)/C1=C(/C)S | 322 ± 3
CPc1ccncc1 | CP=c1cc[nH]cc1 | 366 ± 2
PCc1ccncc1 | PC=C1C=CNC=C1 | 441 ± 2